Loss of acetylene: 4 computed examples (gas phase, electronic energies; products apart; closed-shell steps only)

barrier, reaction energy in kcal/mol
C=CN=C=C1CSC1=O → C#C.N#CC1CSC1=O: 55.2 ± 0.6, +16.4 ± 0.6
C#C[C@](O)(N=C=O)[C@@H](C)S → C#C.CC(S)C(=O)N=C=O: 72.0 ± 0.8, +7.4 ± 0.7
C#CC(O)CC(=O)CCC=C → C#C.C=CCCC(=O)CC=O: 79.8 ± 0.4, +17.9 ± 0.4
C=CCC(=O)CCO → C#C.C=C(O)CCO: 76.4 ± 0.3, +48.9 ± 0.3